Calculated reaction path (gas phase, electronic energies; ±0.6 kcal/mol)

O=C(O)CN(O)CCO → OCCN1CC(O)(O)O1

18
reactant, positions in Å
O 0.620 -2.188 -0.406
C -0.463 -1.911 -0.861
O -1.066 -2.644 -1.807
C -1.320 -0.741 -0.426
N -0.652 0.254 0.384
O -0.163 -0.376 1.571
C 0.443 0.947 -0.293
C 0.901 2.151 0.507
O 1.610 1.808 1.678
H -0.483 -3.392 -1.998
H -1.732 -0.257 -1.310
H -2.155 -1.147 0.145
H 0.468 -1.046 1.259
H 1.291 0.282 -0.493
H 0.040 1.296 -1.247
H 1.582 2.742 -0.103
H 0.027 2.767 0.741
H 1.074 1.156 2.140

18
transition state, 54 kcal/mol above the reactant
O 0.839 -2.044 -0.614
C -0.451 -1.885 -0.559
O -1.205 -2.945 -0.444
C -1.117 -0.619 -1.026
N -0.716 0.287 0.047
O -0.106 -0.696 0.948
C 0.291 1.269 -0.339
C 0.674 2.133 0.846
O 1.432 1.436 1.813
H -0.632 -3.687 -0.204
H -0.746 -0.344 -2.016
H -2.198 -0.743 -1.051
H 0.931 -1.274 0.170
H 1.186 0.796 -0.764
H -0.170 1.897 -1.105
H 1.293 2.960 0.502
H -0.240 2.545 1.284
H 0.959 0.612 1.986

18
product, 22 kcal/mol relative to the reactant
O 0.844 -2.405 -0.695
C -0.316 -1.738 -0.359
O -1.261 -2.667 -0.038
C -0.873 -0.638 -1.252
N -0.797 0.279 -0.093
O -0.048 -0.770 0.670
C 0.102 1.406 -0.292
C 0.411 2.108 1.015
O 1.347 1.404 1.808
H -0.824 -3.370 0.453
H -0.198 -0.376 -2.067
H -1.885 -0.800 -1.605
H 1.572 -1.784 -0.605
H 1.036 1.102 -0.781
H -0.440 2.084 -0.956
H 0.863 3.076 0.803
H -0.523 2.276 1.557
H 1.016 0.508 1.915

Changing bonds at start, saddle and product (Å; atoms numbered as listed): O6–H13 0.97, 1.42, 2.30; O1–H13 2.02, 1.10, 0.96; C2–O6 2.89, 1.95, 1.44


C=C[O-].O=C/C=C/F → C=CO.[O-]C=C=CF (hydrogen transfer between molecules)

14
reactant, positions in Å
C -1.189 0.618 1.468
C -1.228 0.359 0.163
C -2.481 -0.251 -0.277
O -2.780 -0.544 -1.415
F -0.149 1.186 2.079
H -1.990 0.396 2.164
H -0.391 0.589 -0.525
H -3.209 -0.444 0.542
C 2.342 -0.589 -0.089
C 1.852 -0.122 -1.282
O 1.113 0.901 -1.499
H 2.155 -0.064 0.841
H 2.950 -1.484 -0.074
H 2.131 -0.736 -2.164

14
transition state, 8 kcal/mol above the reactant
C -1.051 0.851 1.436
C -1.132 0.472 0.164
C -2.499 0.028 -0.118
O -2.938 -0.346 -1.193
F 0.099 1.319 2.001
H -1.839 0.850 2.190
H -0.000 0.463 -0.805
H -3.205 0.039 0.750
C 2.096 -0.977 -0.133
C 1.824 -0.352 -1.300
O 0.830 0.460 -1.590
H 1.479 -0.848 0.744
H 2.958 -1.625 -0.079
H 2.506 -0.523 -2.136

14
product, 8 kcal/mol relative to the reactant
C -1.056 0.812 1.453
C -1.174 0.453 0.179
C -2.565 0.079 -0.070
O -3.053 -0.272 -1.136
F 0.130 1.217 2.007
H -1.824 0.843 2.227
H 0.079 0.398 -0.948
H -3.256 0.120 0.813
C 2.100 -0.974 -0.145
C 1.875 -0.355 -1.317
O 0.831 0.377 -1.683
H 1.401 -0.915 0.677
H 3.015 -1.535 -0.022
H 2.622 -0.437 -2.105

Changing bonds at start, saddle and product (Å; atoms numbered as listed): C2–H7 1.11, 1.49, 1.69; H7–O11 1.82, 1.14, 1.05